Isomers by computed energy, kcal/mol (gas phase, no zero-point energy; best shapes found; machine-learned potential)

| isomer | energy |
|---|---|
| O/N=C/CC(O)=S | 0.0 |
| O/N=C\CC(O)=S | 0.6 ± 0.5 |
| CC(N=O)C(O)=S | 15.7 ± 0.5 |
| O=N[C@@H]1C[C@]1(O)S | 38.7 ± 0.5 |

---

| isomer | energy |
|---|---|
| C=CC(=C)OC(C)=O | 0.0 |
| C=C=CCCC(=O)O | 4.2 ± 0.3 |
| C=CC(=C)OC(=C)O | 24.7 ± 0.3 |
| C=C(O)OC1=CCC1 | 34.2 ± 0.3 |

---

| isomer | energy |
|---|---|
| CC(=O)C1(O)CC(=O)CO1 | 0.0 |
| CC(=O)C(=O)/C=C(\O)CO | 4.2 ± 0.4 |
| CC(=O)C(=O)CC(=O)CO | 6.2 ± 0.4 |
| C=C1OC(O)(CO)CC1=O | 8.7 ± 0.4 |
| CC(=O)/C(O)=C\C(=O)CO | 9.4 ± 0.4 |
| C=C(O)C(=O)CC(=O)CO | 11.3 ± 0.4 |
| CC1(O)O/C(=C\O)CC1=O | 11.9 ± 0.4 |
| CC(=O)C1(O)C/C(=C/O)O1 | 27.2 ± 0.4 |

---

| isomer | energy |
|---|---|
| C/C=C(C)\C=C\CCl | 0.0 |
| C/C=C(/C)C/C=C\Cl | 4.1 ± 0.6 |
| C/C=C(/C)C/C=C/Cl | 4.7 ± 0.6 |
| C=CC/C(C)=C/CCl | 5.7 ± 0.6 |
| C=CC(C)(C)/C=C/Cl | 6.8 ± 0.6 |
| C=C[C@@]1(C)C[C@H]1CCl | 10.2 ± 0.6 |

---

| isomer | energy |
|---|---|
| CSOC(=O)CC(=O)Br | 0.0 |
| C[S+](O)C(=O)/C=C(\[O-])Br | 14.3 ± 0.6 |
| CS(=O)C(=O)CC(=O)Br | 15.4 ± 0.6 |
| CS(=O)C(=O)/C=C(\O)Br | 20.7 ± 0.6 |

---

| isomer | energy |
|---|---|
| O=C(Cl)CC(=O)CCl | 0.0 |
| O=C(Cl)/C=C(/O)CCl | 2.8 ± 0.6 |
| O=C(/C=C(\O)Cl)CCl | 4.2 ± 0.6 |
| O=C(Cl)C/C(O)=C\Cl | 8.9 ± 0.6 |
| C=C(CCl)OC(=O)Cl | 10.9 ± 0.6 |

---

| isomer | energy |
|---|---|
| C=C(OC)C(=C)C(C)O | 0.0 |
| C=C1[C@@H](C)O[C@@]1(C)OC | 4.7 ± 0.4 |
| COC1=C(C(C)O)CC1 | 7.2 ± 0.4 |

---

| isomer | energy |
|---|---|
| CC(=O)OB(O)C(C)=O | 0.0 |
| CC(=O)/C=C(/O)B(O)O | 1.2 ± 0.6 |
| CC(=O)CC(=O)B(O)O | 1.9 ± 0.6 |
| CC1(O)CC(=O)B(O)O1 | 4.7 ± 0.6 |
| C=C(O)CC(=O)B(O)O | 14.6 ± 0.6 |
| C=C1CC(O)(B(O)O)O1 | 26.4 ± 0.6 |

---

| isomer | energy |
|---|---|
| C#C/C(C)=C\C(O)=C\C=C | 0.0 |
| C=CCC1=CC(C)=C=CO1 | 18.4 ± 0.4 |
| CC1=C[C@@]23C[C@H]2CC1=CO3 | 74.3 ± 0.4 |

---

| isomer | energy |
|---|---|
| CC(=O)NC(=O)CC(N)=O | 0.0 |
| CC(=O)NC(=O)/C=C(/N)O | 10.7 ± 0.7 |
| C/C(O)=N\C(=O)CC(N)=O | 11.9 ± 0.7 |
| CC(=O)NC(=O)CC(=N)O | 16.9 ± 0.7 |
| CC1=NC(=O)CC(N)(O)O1 | 23.4 ± 0.7 |